Addition, calculated (gas phase, no zero-point energy; relative to separate molecules; closed-shell steps only; ±0.04 eV)

(barrier; eV)
CC1(PN)CC1.O=C1N=CC=N1>>CC1(P(N)[OH+]c2ncc[n-]2)CC1  0.76
N=C(F)N=C=S.NCC(O)N=O>>NC/C(O)=N/OS[C]/N=C(\N)F  1.07
BNCC(=C)C.OC#C/N=C\Br>>BNCC(C)(C)OC#C/N=C\Br  1.48
C=NCC(C)=S.N=C(N)CCS>>CC(=S)CNCNC(=N)CCS  2.10
C/C=C(\O)S.NCC(O)S>>C[C@H](S[C@@H](O)CN)[C@H](O)S  2.51
CC(S)C(=O)O.C[C@]12CC[C@H]1P2>>C[C@H](S)[C@@H](O)OP1[C@@H]2CC[C@@]21C  2.80